Calculated reaction energies (gas phase, no zero-point energy; products apart; closed-shell steps only; ±0.6 kcal/mol)

From NC(S)C=C=CCO
* [NH3+]C([S-])C=C=CCO, ΔE 18.1 kcal/mol
* N=CC=C=CCO.S, ΔE 12.9 kcal/mol
* N[C@@H]1S[C@@H]1/C=C\CO, ΔE -18.1 kcal/mol
* C#CCCO.NC=S, ΔE 6.3 kcal/mol
* C#CCC(N)S.C=O, ΔE 19.2 kcal/mol
* C#CCCO.N=CS, ΔE 17.4 kcal/mol
* C=C=CCO.NC=S, ΔE 6.9 kcal/mol
From SC1CCN=C1Br
* BrC1=CCC=N1.S, ΔE 19.8 kcal/mol
* Br[C@@]12NCC[C@@H]1S2, ΔE 4.6 kcal/mol
* BrC1=NCC=C1.S, ΔE 15.6 kcal/mol
* SC1=C(Br)N=CC1.[H][H], ΔE 32.6 kcal/mol
* Br.[C-]#[N+]CCC=S, ΔE 37.5 kcal/mol
* Br.C1CC2SC2=N1, ΔE 54.7 kcal/mol
* SC1CC=[NH+][C-]1Br, ΔE 35.8 kcal/mol
* SC1(Br)C=NCC1, ΔE 2.2 kcal/mol
* CC/N=C(/Br)C=S, ΔE 20.6 kcal/mol
From CBC(P)(COCN)OC
* C[BH2-]P/C(COCN)=[O+]/C, ΔE 20.4 kcal/mol
* C=N.CBC(P)(CO)OC, ΔE 19.2 kcal/mol
From CC1(C)N=CCCS1
* CC(C)=[N+]=CCC[S-], ΔE 46.4 kcal/mol
* CC(C)=NC1CCS1, ΔE 14.8 kcal/mol
* CC(C)=N/C=C\CS, ΔE 15.0 kcal/mol
* C=C(C)SCCC=N, ΔE 18.6 kcal/mol
* CC(C)=NCCC=S, ΔE 18.0 kcal/mol
From CC[C@@H](C)[Si@H](C)F
* C=C[SiH](C)F.CC, ΔE 22.0 kcal/mol
* C.C/C=C/[SiH](C)F, ΔE 16.2 kcal/mol
* C.C=C(C)[SiH](C)F, ΔE 17.7 kcal/mol
From CC=C=C(F)C1=C(C)CCO1
* C=C1CCO/C1=C(F)/C=C\C, ΔE -12.7 kcal/mol
* C=CC#CC1=C(C)CCO1.F, ΔE 7.8 kcal/mol